Calculated reactions, lowest barriers found (gas phase, no zero-point energy; relative to separate molecules; products apart, ions in contact; from a machine-learned potential)

reaction, barrier, reaction energy (kcal/mol)
O=[N+]([O-])OCO.P>>O=N[O-].OCO[PH3+],30.3 ± 0.5,24.3 ± 2.1
CCC(=O)C(C)SC>>C/C=C(\O)CC.C=S,49.5 ± 0.6,38.6 ± 0.6
CCC(=O)C(C)SC>>C/C=C(\O)C(C)SC,76.8 ± 0.6,9.7 ± 0.6
CCC(=O)C(C)SC>>C=C.CSC(C)C=O,89.6 ± 0.6,32.8 ± 0.6
CC(=O)OCO[N+](=O)[O-].c1cc[nH]c1>>CC(=O)OCON1O[C@@H]2C=CN[C@@H]2O1,32.8 ± 1.0,5.6 ± 1.0
CC(=O)OCO[N+](=O)[O-].c1cc[nH]c1>>CC(=O)OCO[N+]([O-])(O)C1C=CC=N1,52.0 ± 1.0,20.0 ± 1.0
C=C1C(=O)OC12CC2>>C=C=C1CC1.O=C=O,51.9 ± 0.4,3.8 ± 0.3
C=C1C(=O)OC12CC2>>C=CC1=C(C)C(=O)O1,82.5 ± 2.0,-4.5 ± 0.3